Computed reactions, easiest found (gas phase, electronic energies; reactants and products apart; closed-shell steps only; from a machine-learned potential)

Start: C[C@H]([C@@H](C)[SiH3])[C@]1(C)C=N1
  C[C@H]([C@@H](C)[SiH3])[C@@H](C)C#N   barrier 43.6 ± 2.1 kcal/mol; energy change -42.0 ± 0.6 kcal/mol
  C=C(C=N)[C@H](C)[C@@H](C)[SiH3]   barrier 49.3 ± 2.1 kcal/mol; energy change -24.2 ± 0.6 kcal/mol

Start: C=C(S)ONC.CC(C)C(O)S
  CNO[C@@](C)(S)S[C@@H](O)C(C)C   barrier 24.3 ± 0.8 kcal/mol; energy change -25.1 ± 0.8 kcal/mol

Start: S[SiH2]/N=C1\CC=N1
  [S-][SiH2]NC1=[N+]=CC1   barrier 29.5 ± 0.5 kcal/mol; energy change +6.3 ± 0.5 kcal/mol

Start: CC(=S)C#C/C=C(\N)CN
  CC(=S)C=C=CC(=N)CN   barrier 45.8 ± 0.7 kcal/mol; energy change +6.3 ± 0.8 kcal/mol

Start: CC(=O)C(Cl)N(C)C=N
  C/C(O)=C(\Cl)N(C)C=N   barrier 28.8 ± 0.7 kcal/mol; energy change +7.0 ± 0.6 kcal/mol
  C=C([O-])C(Cl)N(C)C=[NH2+]   barrier 33.7 ± 0.6 kcal/mol; energy change +31.6 ± 0.6 kcal/mol
  CN1C=N[C@@](C)(O)[C@H]1Cl   barrier 39.5 ± 0.6 kcal/mol; energy change -7.7 ± 0.6 kcal/mol
  C#N.CNC(Cl)C(C)=O   barrier 68.3 ± 0.6 kcal/mol; energy change +12.1 ± 0.6 kcal/mol
  C/C(O)=C(/Cl)N(C)C=N   barrier 71.2 ± 0.6 kcal/mol; energy change +6.1 ± 0.6 kcal/mol
  C=C(O)C(Cl)N(C)C=N   barrier 72.5 ± 0.6 kcal/mol; energy change +9.3 ± 0.6 kcal/mol

Start: C#C/C=C1\NO1.Fc1cc[nH]c1
  FC1=C[C@@H]2C=C(/C=C3\NO3)[C@H]1N2   barrier 29.2 ± 0.8 kcal/mol; energy change -10.7 ± 0.8 kcal/mol

Start: O=CC1C/C(=C\Br)SN1
  Br/C=C1\CC=NS1.[C-]#[O+].[H][H]   barrier 68.6 ± 0.7 kcal/mol; energy change +24.7 ± 0.6 kcal/mol
  N=C(C=O)CC(=S)CBr   barrier 71.4 ± 2.1 kcal/mol; energy change -1.5 ± 0.6 kcal/mol
  C/C(=C\Br)S/N=C\C=O   barrier 107.6 ± 0.6 kcal/mol; energy change +13.3 ± 0.6 kcal/mol

Start: C=C(C)C(C=O)C(=O)Cl
  C=C(C)C(=C=O)C=O.Cl   barrier 45.0 ± 0.6 kcal/mol; energy change +15.8 ± 0.6 kcal/mol
  CC1COC=C1C(=O)Cl   barrier 57.7 ± 0.7 kcal/mol; energy change -10.8 ± 0.7 kcal/mol
  C=C1C[C@@H](O)[C@@H]1C(=O)Cl   barrier 58.2 ± 0.6 kcal/mol; energy change +9.8 ± 0.6 kcal/mol
  CC(C)=C(C=O)C(=O)Cl   barrier 62.7 ± 0.7 kcal/mol; energy change -4.9 ± 0.6 kcal/mol
  C#CC.O=C(Cl)/C=C/O   barrier 62.9 ± 0.6 kcal/mol; energy change +36.1 ± 0.6 kcal/mol
  C=C(C)/C(=C\O)C(=O)Cl   barrier 63.0 ± 0.7 kcal/mol; energy change -2.5 ± 0.7 kcal/mol
  C=C(C)/C(C=O)=C(/O)Cl   barrier 64.1 ± 0.6 kcal/mol; energy change +2.6 ± 0.6 kcal/mol
  CC1=C(C(=O)Cl)COC1   barrier 67.6 ± 2.1 kcal/mol; energy change -4.7 ± 0.6 kcal/mol
  C=C1C[C@@](O)(Cl)[C@@H]1C=O   barrier 73.6 ± 0.7 kcal/mol; energy change +18.6 ± 0.6 kcal/mol
  C=C1COCC1C(=O)Cl   barrier 75.7 ± 2.1 kcal/mol; energy change +1.7 ± 0.6 kcal/mol

Start: OC(=S)Br
  Br.O=C=S   barrier 24.3 ± 0.3 kcal/mol; energy change -19.0 ± 0.4 kcal/mol
  O=C(S)Br   barrier 29.4 ± 0.3 kcal/mol; energy change -8.8 ± 0.3 kcal/mol

Start: O=C(S)C(F)=C=S
  O=C=C(F)C(=S)S   barrier 10.7 ± 0.5 kcal/mol; energy change +0.3 ± 0.5 kcal/mol
  OC(=S)C(F)=C=S   barrier 30.6 ± 0.5 kcal/mol; energy change +0.6 ± 0.5 kcal/mol
  O=C1SC1(F)C=S   barrier 34.7 ± 2.2 kcal/mol; energy change +3.0 ± 0.5 kcal/mol
  O=c1s[sH+][c-]c1F   barrier 48.1 ± 0.6 kcal/mol; energy change +28.9 ± 0.5 kcal/mol
  FC#CS.O=C=S   barrier 49.4 ± 0.5 kcal/mol; energy change +16.9 ± 0.5 kcal/mol

Start: C=C=C1C[C@@H](C)N(C)[C@@H]1C
  C=C/C(=C\C)CC(C)N=C   barrier 47.7 ± 0.7 kcal/mol; energy change -4.8 ± 0.7 kcal/mol
  C=CC(=C)C(C)N(C)C=C   barrier 66.5 ± 0.7 kcal/mol; energy change +3.5 ± 0.7 kcal/mol
  C=C=C(CC=C)C(C)NC   barrier 69.2 ± 0.7 kcal/mol; energy change +16.6 ± 0.7 kcal/mol

Start: C=NO[C@@H](Cl)[C@@H](O)OC
  C=NOC(Cl)C=O.CO   barrier 46.7 ± 0.6 kcal/mol; energy change +18.0 ± 0.6 kcal/mol
  C#N.CO[C@H](O)[C@@H](O)Cl   barrier 53.6 ± 0.6 kcal/mol; energy change -26.4 ± 0.6 kcal/mol
  CN=O.CO/C(O)=C\Cl   barrier 74.6 ± 0.7 kcal/mol; energy change +34.1 ± 0.6 kcal/mol